Calculated reactions (gas phase, no zero-point energy; relative to the pair in contact)

product, barrier (eV)

From C=CCN=C=[N-].O
N#CNC[CH-]CO	1.56 ± 0.02  (addition)

* * *

From CC(=O)[O-].[N-]=[N+]=NC(=O)COC(F)(F)F
CC(=O)O.[N-]=[N+]=N/C([O-])=C/OC(F)(F)F	0.44 ± 0.05  (hydrogen transfer between molecules)
CC(=O)OCC(=O)N=[N+]=[N-].[O-]C(F)(F)F	0.62 ± 0.05  (substitution at carbon)
CC(=O)O/N=C(/[O-])COC(F)(F)F.N#N	1.35 ± 0.05  (substitution at nitrogen)